Easiest reactions found, calculated (gas phase, no zero-point energy; reactants and products apart; closed-shell steps only)

Start: C=N[C@H](N)[C@@H]1CO1
- C=N.N=CC1CO1: reaction energy 0.83 ± 0.02 eV; barrier 2.63 ± 0.02 eV
- C=NC(N)C(C)=O: reaction energy -1.24 ± 0.02 eV; barrier 2.75 ± 0.09 eV
- C=N/C(N)=C\CO: reaction energy -0.68 ± 0.02 eV; barrier 2.96 ± 0.02 eV
- C/N=C/N.C1=CO1: reaction energy 2.90 ± 0.02 eV; barrier 3.59 ± 0.02 eV
Start: CNC(N)OCN=N
- C/N=C\N.N=NCO: reaction energy 0.30 ± 0.02 eV; barrier 1.49 ± 0.03 eV
- CNC=N.N=NCO: reaction energy 0.22 ± 0.02 eV; barrier 1.62 ± 0.03 eV
- N#N.[CH2-][OH+]C(N)NC: reaction energy 1.27 ± 0.03 eV; barrier 1.85 ± 0.03 eV
- CNC(N)OC.N#N: reaction energy -2.22 ± 0.02 eV; barrier 1.94 ± 0.02 eV
- C=NN.CNC(N)=O: reaction energy -1.00 ± 0.03 eV; barrier 2.11 ± 0.02 eV
- CN1C(N)OCN1N: reaction energy 0.20 ± 0.03 eV; barrier 2.67 ± 0.03 eV
- C/N=C/N.N=NCO: reaction energy 0.24 ± 0.02 eV; barrier 2.77 ± 0.03 eV
Start: C=NC1(S)CS1.CC(=C=S)CN
- C=NC1(S)C[S+]1/C([S-])=C(\C)CN: reaction energy 0.24 ± 0.04 eV; barrier 0.43 ± 0.04 eV
- CC1(CN)CN=C(S)CSC1=S: reaction energy -2.23 ± 0.04 eV; barrier 0.46 ± 0.04 eV